Calculated start, saddle point and product (gas phase, electronic energies; from a machine-learned potential, ±1.2 kcal/mol)

C=CCCC(=O)[C@H](O)[C@@H]1CO1 → C=CCCC(=O)C(O)C(C)=O

Reactant (Å):
C -0.73 -2.05 -0.02
O -1.24 -3.00 0.89
C -0.69 -0.67 0.62
O -0.63 -0.59 1.83
C -0.75 0.53 -0.28
C 0.66 -2.47 -0.46
C 1.83 -2.19 0.35
O 1.57 -1.43 -0.84
C -0.30 1.82 0.39
C -0.47 3.00 -0.51
C 0.53 3.76 -0.96
H -1.40 -2.02 -0.88
H -1.07 -2.63 1.77
H -1.79 0.61 -0.61
H -0.16 0.32 -1.18
H 0.68 -3.34 -1.10
H 1.72 -1.64 1.28
H 2.69 -2.85 0.29
H 0.75 1.72 0.68
H -0.87 1.95 1.31
H -1.49 3.23 -0.82
H 1.55 3.55 -0.67
H 0.35 4.60 -1.61

Transition state (Å), 60.6 kcal/mol above it:
C -0.52 -2.01 -0.14
O -0.96 -3.07 0.66
C -0.69 -0.68 0.58
O -0.73 -0.68 1.79
C -0.80 0.56 -0.26
C 0.99 -2.19 -0.50
C 1.87 -2.42 0.67
O 1.52 -1.33 -1.36
C -0.38 1.83 0.46
C -0.69 3.05 -0.37
C 0.23 3.82 -0.94
H -1.08 -2.00 -1.08
H -0.96 -2.72 1.56
H -1.85 0.62 -0.56
H -0.23 0.42 -1.18
H 1.06 -3.19 -1.00
H 2.63 -1.67 0.88
H 2.02 -3.42 1.05
H 0.69 1.79 0.66
H -0.89 1.89 1.42
H -1.74 3.27 -0.51
H 1.29 3.62 -0.82
H -0.05 4.67 -1.54

Product (Å), at -29.9 kcal/mol:
C -0.51 -1.97 -0.29
O -0.72 -3.07 0.54
C -0.66 -0.67 0.52
O -0.72 -0.77 1.73
C -0.73 0.63 -0.22
C 0.89 -1.99 -0.93
C 1.92 -2.85 -0.27
O 1.11 -1.31 -1.91
C -0.58 1.84 0.69
C -0.75 3.12 -0.06
C 0.19 4.05 -0.20
H -1.23 -1.95 -1.11
H -0.81 -2.71 1.43
H -1.71 0.64 -0.72
H 0.00 0.62 -1.02
H 1.62 -3.89 -0.35
H 2.88 -2.69 -0.75
H 1.97 -2.62 0.79
H 0.40 1.82 1.17
H -1.32 1.77 1.49
H -1.72 3.28 -0.53
H 1.17 3.92 0.25
H 0.02 4.95 -0.76

Bond lengths, start to saddle to product (Å; atoms in order): C6-H16 1.08, 1.12, 2.13; C7-O8 1.44, 2.33, 2.39; C7-H16 2.19, 2.01, 1.09